Calculated reactions and barriers (gas phase, no zero-point energy; products apart; from a machine-learned potential, ±0.4 kcal/mol)

CC[CH:1]([Cl:2])[CH2:3][SiH3:4] → CC[CH:1]=[CH2:3].[Cl:2][SiH3:4] (fragmentation): broken C1–Cl2, C3–Si4; formed Cl2–Si4; barrier 42.4 kcal/mol, energy change -2.6 kcal/mol

C[CH2:1][CH:2](C[SiH3])[Cl:3] → C/[CH:1]=[CH:2]\C[SiH3].[ClH:3] (loss of hydrogen chloride): broken C1–H4, C2–Cl3; formed Cl3–H4; barrier 48.7 kcal/mol, energy change 19.0 kcal/mol

C[CH2:1][CH:2](C[SiH3])[Cl:3] → C/[CH:1]=[CH:2]/C[SiH3].[ClH:3] (loss of hydrogen chloride): broken C1–H4, C2–Cl3; formed Cl3–H4; barrier 49.4 kcal/mol, energy change 18.4 kcal/mol

CC[CH:1]([Cl:2])[CH2:3][SiH3] → CC/[CH:1]=[CH:3]\[SiH3].[ClH:2] (loss of hydrogen chloride): broken C1–Cl2, C3–H4; formed Cl2–H4; barrier 54.5 kcal/mol, energy change 20.5 kcal/mol

CC[CH:1]([Cl:2])[CH2:3][SiH3:4] → CC[CH:1]([CH2:3][Cl:2])[SiH3:4] (rearrangement): broken C1–Cl2, C3–Si4; formed C1–Si4, Cl2–C3; barrier 60.1 kcal/mol, energy change 3.9 kcal/mol

[SiH3]C[CH:3]([CH2:2][CH3:1])[Cl:4] → [SiH3]C[CH:3]([CH3:1])[CH2:2][Cl:4] (rearrangement): broken C1–C2, C3–Cl4; formed C1–C3, C2–Cl4; barrier 74.3 kcal/mol, energy change 1.6 kcal/mol